Easiest reactions found, calculated (gas phase, no zero-point energy; ±0.7 kcal/mol)

{
  "reactant": "C=C(Br)/C(=N\\C)OC(C)=O",
  "reactions_kcal_mol": [
    {
      "product": "C=N/C(OC(C)=O)=C(\\C)Br",
      "barrier": 37.0,
      "reaction_energy": -2.5,
      "type": "[1,5] hydrogen shift"
    }
  ]
}